Calculated start, saddle point and product (gas phase, no zero-point energy; ±2 kJ/mol)

COC(C)CC=S → C=COC.C=CS

Reactant (Å):
C 1.368 -1.364 1.069
O 0.590 -1.155 -0.088
C 0.454 0.209 -0.447
C -0.051 0.239 -1.873
C -0.479 0.966 0.510
C -1.853 0.384 0.539
S -3.221 1.197 0.254
H 1.547 -2.433 1.142
H 2.327 -0.844 0.996
H 0.858 -1.032 1.977
H 1.439 0.688 -0.396
H -0.195 1.266 -2.204
H 0.661 -0.252 -2.531
H -1.005 -0.282 -1.944
H -0.066 0.917 1.523
H -0.527 2.016 0.223
H -1.900 -0.679 0.763

Transition state (Å), 189 kJ/mol above it:
C 1.530 -1.487 0.659
O 0.737 -1.226 -0.495
C 0.616 0.051 -0.832
C -0.260 0.381 -1.875
C -0.595 1.159 1.142
C -1.677 0.362 0.952
S -2.792 0.598 -0.315
H 1.676 -2.561 0.696
H 2.493 -0.984 0.582
H 1.004 -1.147 1.549
H 1.315 0.749 -0.392
H -0.069 1.339 -2.342
H -0.463 -0.432 -2.564
H -1.396 0.516 -1.354
H 0.105 0.970 1.947
H -0.509 2.097 0.611
H -1.770 -0.542 1.546

Product (Å), at 91 kJ/mol:
C 1.373 -1.377 -0.056
O 0.705 -0.641 -1.073
C 1.225 0.596 -1.294
C 0.583 1.516 -2.008
C -1.263 0.808 1.517
C -1.983 -0.302 1.688
S -2.269 -1.569 0.515
H 0.935 -2.369 -0.053
H 2.440 -1.446 -0.269
H 1.217 -0.914 0.919
H 2.203 0.774 -0.859
H 1.051 2.471 -2.181
H -0.390 1.320 -2.430
H -1.469 -1.075 -0.441
H -1.167 1.515 2.327
H -0.771 1.037 0.581
H -2.476 -0.502 2.631

Bond lengths, start to saddle to product (Å; atoms in order): C3–C5 1.54, 2.57, 3.76; C4–H14 1.09, 1.26, 3.66; S7–H14 3.45, 1.74, 1.34